Computed activation energies (gas phase, electronic energies; ±0.6 kcal/mol)

BCC(CC[C:2](C)=[O:3])[NH2:1] → BC[C@H]1CC[C@@:2](C)([OH:3])[NH:1]1 (rearrangement): broken N1–H4; formed N1–C2, O3–H4; barrier 33.5 kcal/mol

CC([CH2:3]CC(N)[CH2:2][BH2:1])=[O:4] → CC1=[O+:4][BH2-:1][C@@H:3]1C[C@@H](N)[CH3:2] (rearrangement): broken B1–C2, C3–H5; formed B1–C3, B1–O4, C2–H5; barrier 52.0 kcal/mol

BCC(N)CCC([CH3:1])=[O:2] → BCC(N)CCC(=[CH2:1])[OH:2] ([1,3] hydrogen shift): broken C1–H3; formed O2–H3; barrier 69.5 kcal/mol

CC([CH2:2]CC(N)C[BH2:1])=[O:3] → CC1=[CH:2]CC(N)C[BH2-:1][OH+:3]1 (rearrangement): broken C2–H4; formed B1–O3, O3–H4; barrier 74.3 kcal/mol

BC[CH:1]([NH2:2])[CH2:3]CC(C)=O → BC[CH:1]=[NH:2].CC(=O)C[CH3:3] (fragmentation): broken C1–C3, N2–H4; formed C3–H4; barrier 105.0 kcal/mol